Computed activation energies (gas phase, electronic energies; relative to separate molecules; closed-shell steps only; ±0.6 kcal/mol)

reactant: C1OCN([NH2:3])S1.CP1NC1[C:1]#[N:2]
product: CP1NC1[C:1](=[NH:2])[NH:3]N1COCS1
bonds: broken N3–H4; formed C1–N3, N2–H4
barrier: 58.6 kcal/mol

* * *

reactant: CC1(C)C[N:1]([NH2:2])[O:3]C1=[O:4]
product: CC(C)(C[N:1]=[NH:2])C(=[O:3])[OH:4]
bonds: broken N1–O3, N2–H5; formed O4–H5
barrier: 22.1 kcal/mol

reactant: CC1(C)C(=O)[O:3][N:2](N)[CH2:1]1
product: CC(C)(C(=O)[OH:3])/[CH:1]=[N:2]/N
bonds: broken C1–H4, N2–O3; formed O3–H4
barrier: 41.0 kcal/mol

reactant: CC1(C)C[N:1]([NH2:2])[O:3][C:4]1=O
product: CC(C)(C[N:1]=[O:3])[C:4](=O)[NH2:2]
bonds: broken N1–N2, O3–C4; formed N2–C4
barrier: 48.7 kcal/mol